Computed reactions and barriers (gas phase, electronic energies; relative to separate molecules; from a machine-learned potential, ±0.6 kcal/mol)

CC(C)[CH:1]=[NH:2].C[N+](=[CH2:3])[O-:4]>>CC(C)[CH:1]1[NH:2][CH2:3]N(C)[O:4]1
formed C1–O4, N2–C3
energy change -25 kcal/mol; Ea = 12 kcal/mol

CC(C)[CH:1]=N.C[N+](=[CH2:2])[O-:3]>>CC(C)[C:1](=N)[CH2:2]N(C)[OH:3]
broken C1–H4; formed C1–C2, H4–O3
energy change -24 kcal/mol; Ea = 37 kcal/mol

C=[N+:3]([CH3:4])[O-:5].CC(C)[CH:1]=[NH:2]>>C=[N:3][O:5][CH:1](C(C)C)[NH:2][CH3:4]
broken N3–C4; formed C1–O5, N2–C4
energy change -21 kcal/mol; Ea = 67 kcal/mol